Isomers, calculated energies in kcal/mol (gas phase, no zero-point energy; best shapes found; ±0.6 kcal/mol)

C=CC(CCC)C(=N)O[SiH2]O  0.0
C=C[C@@H](CCC)C(=O)[Si@@H](N)O  10.0
CCC/C=C/COC(=N)[SiH2]O  41.9
C=CC(CCC)/C(=[NH+]/[O-])[SiH2]O  74.0
C=C[C@@H](CCC)[C@@]1([SiH2]O)NO1  88.3

---

CCCC(C)(O)NP  0.0
CCCC(O)(P)NC  15.2
CCCC(C)(P)NO  43.8
CCCC(C)(P)[NH2+][O-]  62.1

---

NC1(F)C=CC(=S)CO1  0.0
NC1(F)C=CC(S)=CO1  1.2
C=C(/C=C\C(=O)F)SN  11.0
C=CC(=S)COC(=N)F  16.3
N=C(F)/C=C\C(=S)CO  16.4
F[C@@]12N[C@@H]1CC(=S)CO2  26.5

---

O[C@@]1(F)CCCC[C@@H]1Br  0.0
O[C@@]1(F)CCC[C@@H]1CBr  6.6
O[C@@H]1CCCC[C@@]1(F)Br  9.7
CCCCC(Br)C(=O)F  10.1